Isomers, calculated energies in eV (gas phase, electronic energies; best shapes found; machine-learned potential)

isomer,energy
C=C=CC(=O)CC(N)=O,0.00
CC#C/C(O)=C/C(N)=O,0.00
CC#CC(=O)CC(N)=O,0.09 ± 0.03
C=C=C=C(O)CC(N)=O,0.85 ± 0.03
C=C=C=C(O)CC(=N)O,1.47 ± 0.03
O=C1CC(O)C#CCN1,1.51 ± 0.03
N[C@@]12C[C@]1(O)C#CCO2,3.80 ± 0.03

isomer,energy
C=C(C(C)=S)C(F)OC(=O)F,0.00
C=C=C(C)SC(F)OC(=O)F,0.98 ± 0.03
C=C1O[C@@H](F)O[C@H](F)SC1=C,1.05 ± 0.03

isomer,energy
ClC1=NSB2C=CNCC2C1,0.00
[S-][N+]1=C(Cl)CC2CNC=CB21,0.60 ± 0.09
C=CC/[NH+]=C\C=[B-]1/SN=C1Cl,2.03 ± 0.09
S=N[C@@]1(Cl)C[C@H]2CNC=CB21,2.86 ± 0.09
S=[N+]=C(Cl)[B-]12C=CNCC1C2,3.05 ± 0.10

isomer,energy
NC(=O)C(/C=C\[SiH3])CC=O,0.00
C=CO/C=C/C=C(/N)O[SiH3],0.56 ± 0.03
C=COC([SiH3])/C=C/C(N)=O,0.73 ± 0.03
C=COC([SiH3])/C=C/C(=N)O,1.25 ± 0.03
C=CO/C([SiH3])=C\C=C(\N)O,1.46 ± 0.03
C=C/[O+]=C/C([SiH2-])/C=C(/N)O,2.70 ± 0.03